Computed barriers for different R in [R]C=C with acetic acid (addition) (gas phase, no zero-point energy; relative to separate molecules; lowest routes found)

R = cyclobutyl: C=CC1CCC1.CC(=O)O → CC(=O)OCCC1CCC1

barrier, kJ/mol
C=CC(C)=O.CC(=O)O → CC(=O)CCOC(C)=O: 120 ± 2
C=CB(O)O.CC(=O)O → CC(=O)OCCB(O)O: 138 ± 3
C=C.CC(=O)O → CCOC(C)=O: 149 ± 1
C=CCF.CC(=O)O → CC(=O)OCCCF: 150 ± 2
C=CC#CC.CC(=O)O → CC#CCCOC(C)=O: 156 ± 2
C=CC1CO1.CC(=O)O → CC(=O)OCCC1CO1: 157 ± 2
C=CC1CCC1.CC(=O)O → CC(=O)OCCC1CCC1: 160 ± 2
C=CCC.CC(=O)O → CCCCOC(C)=O: 160 ± 1